Loss of acetaldehyde, calculated barrier and reaction energy (gas phase, electronic energies; products apart; closed-shell steps only)

(barrier, reaction energy; kcal/mol)
CC(=O)N(C=O)C(C)O>>CC(=O)/N=C/O.CC=O  31 ± 1  27 ± 1
C=C(N)[C@@](C)(O)[C@@H](C)OBr>>C/C(O)=C(\N)CBr.CC=O  36 ± 2  -19 ± 1
CC(O)C([SiH3])=C=C=C=O>>CC=O.O=C=CC#C[SiH3]  36 ± 1  6 ± 1
C=C[C@@](O)(C=O)[C@H](C)O>>C/C=C(\O)C=O.CC=O  40 ± 1  5 ± 1
C=C[C@@](O)(C=O)[C@H](C)O>>C/C=C(/O)C=O.CC=O  41 ± 1  8 ± 1
C=C[C@@](O)(C=O)[C@H](C)O>>C=C/C(O)=C/O.CC=O  46 ± 1  19 ± 1
C=COC(C)(Cl)N=C>>C=NC(=C)Cl.CC=O  50 ± 1  9 ± 1
C[BH2-][O+](C)CC=O>>CBOC.CC=O  60 ± 1  -41 ± 1
COC(C)N(N)C#CSC>>CC=O.C[NH2+]N=C=[C-]SC  78 ± 1  32 ± 1
CCOC(C)OCCl>>CC=O.CCOCCl  78 ± 1  11 ± 1
CO[C@@H](C)O[C@@H](C)F>>CC=O.COC(C)F  80 ± 1  11 ± 1
C[C@@H](O)C[C@@H](C)/C=C(/O)Br>>CC(C)/C=C(/O)Br.CC=O  91 ± 1  12 ± 1